Isomers, calculated energies in kcal/mol (electronic energies, gas phase; best shapes found; machine-learned potential)

N/N=C(C=S)/C(O)=C/O  0.0
N=NC(=C\S)/C(O)=C/O  9.6 ± 0.7
N=N/C(C=S)=C(/O)CO  12.3 ± 0.6
N/N=C(\C[S-])C(=O)C=[OH+]  30.4 ± 2.1

CSCOC(=O)/C=C(/C)O  0.0
CSCOC(=O)CC(C)=O  3.6 ± 0.7
CSCOC(=O)/C=C(\C)O  10.8 ± 0.7
CC(=O)CC(=O)CSCO  12.2 ± 0.7
C=C1CC(O)(OCSC)O1  40.7 ± 0.7

CC(=O)COC(=O)CP(C)(C)=O  0.0
C=C(O)COC(=O)CP(C)(C)=O  11.6 ± 0.8
CC(=O)CO/C(O)=C/P(C)(C)=O  14.2 ± 0.8
CC(=O)COC(=O)C=P(C)(C)O  17.1 ± 0.8
CC(=O)COP1(C)(C)CC(=O)O1  26.4 ± 0.8
CC(=O)C1OC(=O)CP1(C)(C)O  32.8 ± 0.8
C=P(C)(O)CC(=O)OCC(C)=O  36.1 ± 0.8

COC(=O)CS(C)=O  0.0
CO/C([O-])=C/[S+](C)O  15.2 ± 0.6
CO/C(O)=C/S(C)=O  15.6 ± 0.6
[CH2-][S+](C)OC(=O)OC  20.3 ± 0.6
[CH2-][S+](O)CC(=O)OC  29.0 ± 0.6
[CH2-][S+]1CC(O)(OC)O1  39.7 ± 0.6

CCO[C@@]1(C)S[C@H]1[C@@H](C)F  0.0
CCO[C@]1(C)S[C@H]1[C@@H](C)F  1.3 ± 0.7
C=C(OCC)[C@@H](S)[C@@H](C)F  3.3 ± 0.7
CCO[C@@]1(C)C[C@@H](F)[C@@H]1S  8.4 ± 0.7

CCB(C)C(C)C  0.0
CBC(C)(C)CC  8.8 ± 0.5
CCBCC(C)C  8.9 ± 0.5